Computed reactions, easiest found (gas phase, no zero-point energy; reactants and products apart; closed-shell steps only)

reactant: CC(F)C(=O)O.O=C=C=CCBr
product: CC(F)C(=O)OC(=O)/C=C/CBr
barrier: 5 ± 1 kcal/mol
reaction energy: -40 ± 1 kcal/mol

reactant: CC(F)C(=O)O.O=C=C=CCBr
product: CC(F)C(O)(O)C(=C=O)/C=C/Br
barrier: 29 ± 1 kcal/mol
reaction energy: -18 ± 1 kcal/mol

reactant: CC(F)C(=O)O.O=C=C=CCBr
product: CC(F)C(O)(O)C(=O)C#CCBr
barrier: 39 ± 1 kcal/mol
reaction energy: -3 ± 1 kcal/mol

reactant: C=C(C)SC(=O)C(=N)CO
product: C#CC.N=C(CO)C(O)=S
barrier: 65 ± 1 kcal/mol
reaction energy: 37 ± 1 kcal/mol

reactant: C=C(C)SC(=O)C(=N)CO
product: C=C=C.N=C(CO)C(O)=S
barrier: 67 ± 1 kcal/mol
reaction energy: 39 ± 1 kcal/mol

reactant: C=C(C)SC(=O)C(=N)CO
product: C=C(C)SC(=O)N[C]CO
barrier: 68 ± 1 kcal/mol
reaction energy: 32 ± 1 kcal/mol

reactant: C=C(C)SC(=O)C(=N)CO
product: C=C1COC(C(=N)CO)S1
barrier: 84 ± 1 kcal/mol
reaction energy: 9 ± 1 kcal/mol

reactant: C=C(C)SC(=O)C(=N)CO
product: C=C(C)SC(=O)C=N.C=O
barrier: 100 ± 1 kcal/mol
reaction energy: 24 ± 1 kcal/mol

reactant: NOC1C=CC1.Nc1ncsc(=O)n1
product: NO[C@H]1C[C@@H]2[C@H]1[C@@H]1N=C(N)N2C(=O)S1
barrier: 25 ± 1 kcal/mol
reaction energy: -22 ± 1 kcal/mol

reactant: NOC1C=CC1.Nc1ncsc(=O)n1
product: N/C(=N/C=S)NC(=O)NOC1C=CC1
barrier: 46 ± 1 kcal/mol
reaction energy: -7 ± 1 kcal/mol

reactant: NOC1C=CC1.Nc1ncsc(=O)n1
product: N[C@]1(NO[C@@H]2C=CC2)N=CSC(O)=N1
barrier: 56 ± 1 kcal/mol
reaction energy: 4 ± 1 kcal/mol

reactant: NOC1C=CC1.Nc1ncsc(=O)n1
product: NO[C@H]1C=C[C@H]1O[C@@H]1N=C(N)N=CS1
barrier: 56 ± 1 kcal/mol
reaction energy: 12 ± 1 kcal/mol

reactant: O=C1CC(C(=S)CCF)=N1
product: C=C(N=C=O)C(=S)CCF
barrier: 27 ± 1 kcal/mol
reaction energy: -19 ± 1 kcal/mol

reactant: O=C1CC(C(=S)CCF)=N1
product: C=C=O.N#CC(=S)CCF
barrier: 49 ± 1 kcal/mol
reaction energy: 14 ± 1 kcal/mol

reactant: O=C1CC(C(=S)CCF)=N1
product: C=CC(=S)C1=NC(=O)C1.F
barrier: 58 ± 1 kcal/mol
reaction energy: 10 ± 1 kcal/mol

reactant: O=C1CC(C(=S)CCF)=N1
product: O=C1CC(/C(S)=C/CF)=N1
barrier: 63 ± 1 kcal/mol
reaction energy: -1 ± 1 kcal/mol

reactant: O=C1CC(C(=S)CCF)=N1
product: FCCC(=S)C1=NC1.[C-]#[O+]
barrier: 73 ± 2 kcal/mol
reaction energy: 27 ± 1 kcal/mol

reactant: CCN(C=N)C(C)N
product: CC/N=C/N.CC=N
barrier: 34 ± 1 kcal/mol
reaction energy: 17 ± 1 kcal/mol

reactant: CCN(C=N)C(C)N
product: C=C.CC(N)/N=C/N
barrier: 58 ± 1 kcal/mol
reaction energy: 21 ± 1 kcal/mol

reactant: CCN(C=N)C(C)N
product: C=C.CC(N)/N=C\N
barrier: 67 ± 1 kcal/mol
reaction energy: 22 ± 1 kcal/mol

reactant: CCN(C=N)C(C)N
product: CCN1[C@@H](C)N[C@H]1N
barrier: 76 ± 1 kcal/mol
reaction energy: 16 ± 1 kcal/mol

reactant: CCN(C=N)C(C)N
product: C=C.CC(N)NC=N
barrier: 82 ± 1 kcal/mol
reaction energy: 22 ± 1 kcal/mol

reactant: CCN(C=N)C(C)N
product: C.CCN(C=N)C=N
barrier: 87 ± 2 kcal/mol
reaction energy: 8 ± 1 kcal/mol

reactant: C1CC2CCN(C2)O1
product: OCCC1CC=NC1
barrier: 51 ± 2 kcal/mol
reaction energy: -30 ± 1 kcal/mol

reactant: C1CC2CCN(C2)O1
product: OCCC1C=NCC1
barrier: 51 ± 2 kcal/mol
reaction energy: -30 ± 1 kcal/mol

reactant: C1CC2CCN(C2)O1
product: [O-]CCC1C=[NH+]CC1
barrier: 73 ± 1 kcal/mol
reaction energy: 22 ± 1 kcal/mol

reactant: C1CC2CCN(C2)O1
product: C1C[C@H]2CCO[C@H]2N1
barrier: 74 ± 2 kcal/mol
reaction energy: -38 ± 1 kcal/mol

reactant: C1CC2CCN(C2)O1
product: C=CC1CCN(O)C1
barrier: 89 ± 1 kcal/mol
reaction energy: 8 ± 1 kcal/mol

reactant: C/C=C(/OC)SS
product: CCC(OC)=S=S
barrier: 31 ± 1 kcal/mol
reaction energy: -2 ± 1 kcal/mol

reactant: C/C=C(/OC)SS
product: COC(=S)C(C)S
barrier: 44 ± 1 kcal/mol
reaction energy: -12 ± 1 kcal/mol

reactant: C/C=C(/OC)SS
product: C/C=C(/O)SSC
barrier: 68 ± 2 kcal/mol
reaction energy: -13 ± 1 kcal/mol

reactant: C/C=C(/OC)SS
product: CC(C)C(=O)SS
barrier: 70 ± 1 kcal/mol
reaction energy: -29 ± 1 kcal/mol

reactant: C/C=C(/OC)SS
product: CC#CSS.CO
barrier: 78 ± 1 kcal/mol
reaction energy: 31 ± 1 kcal/mol

reactant: C=C(N)CC(CC)[SiH2]OC
product: CCC(CC(C)=N)[SiH2]OC
barrier: 63 ± 1 kcal/mol
reaction energy: -4 ± 1 kcal/mol

reactant: C=C(N)CC(CC)[SiH2]OC
product: [CH-]=C([NH3+])CC(CC)[SiH2]OC
barrier: 75 ± 1 kcal/mol
reaction energy: 69 ± 1 kcal/mol

reactant: C=C(N)CC(CC)[SiH2]OC
product: C=C(N)CC([SiH3])CC.C=O
barrier: 78 ± 1 kcal/mol
reaction energy: 48 ± 1 kcal/mol

reactant: C=C(N)CC(CC)[SiH2]OC
product: C.C=C1C[C@H](CC)[Si@@H]([O-])[NH2+]1
barrier: 80 ± 1 kcal/mol
reaction energy: -5 ± 1 kcal/mol

reactant: C=C(N)CC(CC)[SiH2]OC
product: C.CC[C@H]1CC(=[NH2+])C[Si@H]1[O-]
barrier: 87 ± 1 kcal/mol
reaction energy: 6 ± 1 kcal/mol

reactant: C=C(N)CC(CC)[SiH2]OC
product: C.C=C(N)CC(=C)[SiH2]OC
barrier: 94 ± 2 kcal/mol
reaction energy: 18 ± 1 kcal/mol